Loss of hydrogen, calculated (gas phase, no zero-point energy; products apart; closed-shell steps only; ±0.5 kcal/mol)

(barrier, reaction energy; kcal/mol)
CC(C)C(N)N(N)C[SiH3]>>CC(C)C1N[SiH2]CN1N.[H][H]  50  -2
CC1(PN)CC1>>CC1(P=N)CC1.[H][H]  87  +33
C=C=C(C)C(F)(S)N(C)O>>C=C=C(C)C(F)(S)[N+](=C)[O-].[H][H]  64  +38
CC1C(N)=C1[SiH3]>>CC1=C([SiH3])C1=N.[H][H]  79  +33
CC(C[SiH3])(CCF)ON>>CC1(CCF)C[SiH2]NO1.[H][H]  51  +3
CC1=C(S)[C@@H](O)CC[C@H]1[SiH3]>>CC1=C(S)C(=O)CCC1[SiH3].[H][H]  59  +16
NC1=NCCOC1>>N=C1COCC=N1.[H][H]  97  +37
N=COCO>>N=COC=O.[H][H]  94  +21
CCC(/C(O)=C\O)C(C)C>>CC/C(=C(/O)C=O)C(C)C.[H][H]  64  +16
NC=C1COC1>>N=CC1=COC1.[H][H]  63  +30
CC(O)([SiH3])CCl>>CC1(CCl)O[SiH2]1.[H][H]  64  +22
CN/C=C(\O)PO>>C/N=C/C(=O)PO.[H][H]  77  +24